Loss of bromide, calculated reaction energy and barrier (gas phase, electronic energies; relative to separate molecules; products in contact; closed-shell steps only; from a machine-learned potential, ±0.6 kcal/mol)

reaction energy, barrier in kcal/mol
CNCN(C)O.N/C(Br)=C(\O)Cl → CNC[NH+](C)O.N[C]C(=O)Cl.[Br-]: -5, 19
C=C(NC)C(=C)C(S)Br → C=C(C=S)/C(C)=[NH+]/C.[Br-]: -4, 18
O/C=N/SC1=CC1CBr → CC1=CC/1=[S+]/N=C/O.[Br-]: 10, 64
C[C@H]1O[C@@](C)(Br)[C@@H](C)C1=O → CC1=C(C)C(=O)C(C)[OH+]1.[Br-]: 57, 76
N=CCNCCPBr → N=CC[NH2+]CC=P.[Br-]: 22, 54
C=C=C(Br)CN → C=C=CC=[NH2+].[Br-]: 4, 68